Calculated start, saddle point and product (electronic energies, gas phase; machine-learned potential, ±2 kJ/mol)

CC1=NNCC1C → CC1=C(C)[N-][NH2+]C1 (hydrogen shift)

Reactant (Å):
C -0.90 -0.76 -1.81
C -0.82 -0.10 -0.49
N -1.76 0.65 -0.04
N -1.44 1.02 1.29
C 0.01 0.87 1.44
C 0.31 -0.29 0.50
C 1.70 -0.31 -0.10
H -1.85 -0.53 -2.29
H -0.80 -1.84 -1.71
H -0.09 -0.43 -2.47
H -1.78 1.95 1.45
H 0.55 1.77 1.08
H 0.28 0.69 2.48
H 0.13 -1.24 1.03
H 1.82 -1.13 -0.80
H 1.90 0.62 -0.63
H 2.46 -0.42 0.67

Transition state (Å), 248 kJ/mol above it:
C -0.75 -0.59 -1.94
C -0.70 -0.02 -0.57
N -1.75 0.60 -0.06
N -1.32 0.76 1.29
C 0.11 1.08 1.25
C 0.37 -0.13 0.38
C 1.74 -0.64 0.03
H -1.72 -0.37 -2.39
H -0.62 -1.67 -1.91
H 0.04 -0.18 -2.57
H -1.97 1.33 1.82
H 0.28 2.06 0.77
H 0.54 1.04 2.25
H -0.83 -0.42 1.44
H 1.67 -1.52 -0.60
H 2.33 0.11 -0.51
H 2.30 -0.92 0.92

Product (Å), at 168 kJ/mol:
C -0.77 -0.83 -1.87
C -0.66 -0.17 -0.54
N -1.79 0.40 -0.05
N -1.35 0.76 1.31
C 0.13 0.94 1.29
C 0.48 -0.05 0.22
C 1.88 -0.38 -0.15
H -1.75 -0.61 -2.30
H -0.68 -1.91 -1.78
H 0.00 -0.48 -2.55
H -1.86 1.57 1.61
H 0.34 1.98 1.00
H 0.54 0.76 2.29
H -1.56 -0.03 1.92
H 1.90 -1.06 -1.01
H 2.46 0.51 -0.43
H 2.43 -0.87 0.66

Changing bonds at start, saddle and product (Å; atoms numbered as listed): C6–H14 1.10, 1.63, 2.65; N4–H14 2.76, 1.29, 1.02


NC1C(=O)OC1=C=O → NC=C1C(=O)OC1=O

Reactant (Å):
N -1.31 0.86 0.25
C 0.00 0.34 0.48
C 0.22 -1.15 0.86
O -0.13 -1.92 1.69
O 1.03 -1.41 -0.24
C 0.83 -0.08 -0.71
C 1.23 0.42 -1.84
O 1.58 0.91 -2.85
H -1.89 0.21 -0.25
H -1.76 1.11 1.12
H 0.54 0.98 1.18

Transition state (Å), 175 kJ/mol above it:
N -0.99 1.18 0.26
C 0.21 0.47 0.64
C 0.16 -1.07 0.57
O -0.32 -1.86 1.32
O 0.82 -1.42 -0.58
C 1.34 0.52 -0.36
C 0.91 -0.10 -1.54
O 0.75 -0.18 -2.69
H -1.42 0.78 -0.57
H -1.66 1.15 1.01
H 0.52 0.78 1.63

Product (Å), at -185 kJ/mol:
N -0.78 1.80 0.02
C -0.27 0.76 0.70
C 0.83 -1.62 0.52
O 1.16 -2.22 1.48
O 0.95 -2.04 -0.84
C 0.22 -0.35 0.12
C 0.36 -0.82 -1.26
O 0.13 -0.47 -2.37
H -0.84 1.76 -0.98
H -1.16 2.59 0.49
H -0.25 0.86 1.78

Bond lengths, start to saddle to product (Å; atoms in order): C2–C3 1.55, 1.54, 2.63; O5–C6 1.42, 2.02, 2.07; C3–C6 1.99, 2.19, 1.46; O5–C7 2.44, 1.63, 1.41